Isomers, calculated energies in kcal/mol (electronic energies, gas phase; best shapes found; ±0.6 kcal/mol)

CN(C)C(=O)CO < CNC(=O)COC < C/N=C(\CO)OC < CN(C)/C(O)=C\O < CN1CC1(O)CO < CN(C)C1(O)CO1 < C[NH+](C)/C([O-])=C/O
0.0, 4.3, 21.6, 27.7, 33.7, 34.8, 41.7

C=C(C(=O)Br)C(C)F < C/C=C(\CF)C(=O)Br < CC(Br)C(=C=O)CF < C=C/C(CF)=C(\O)Br
0.0, 2.6, 10.8, 20.6

C=C/C(N)=C/C(C)(C)S < CC(C)(S)C1CCC1=N < CC1(C)S[C@@]2(N)CC[C@@H]12 < CC(C)(S)C1CC=C1N < CC(C)(S)CCC=C=N
0.0, 3.4, 3.5, 7.1, 10.2

CC(=C/N)/C=C/C(O)CF < CC1=C[C@@H]([C@@H](O)CF)[C@H]1N < C[C@]12C[C@@H]([C@@H](O)CF)[C@H]1N2
0.0, 9.1, 23.2